[R]CS(=O)(=O)Cl with N,N-dimethylvinylamine (hydrogen transfer between molecules): calculated barriers for 5 substituents R (gas phase, electronic energies; relative to separate molecules; products in contact; lowest routes found; ±4 kJ/mol)

R = 2-oxopropyl: C=CN(C)C.CC(=O)CCS(=O)(=O)Cl → CC(=O)CC=S(=O)([O-])Cl.CC=[N+](C)C

| R | barrier (kJ/mol) | reaction energy (kJ/mol) |
|---|---|---|
| trifluoromethyl | 62 | 31 |
| vinyl | 87 | 68 |
| 4-chlorophenyl | 95 | 54 |
| H | 101 | 82 |
| 2-oxopropyl | 114 | 67 |